Calculated reaction path (gas phase, no zero-point energy; ±3 kJ/mol)

CN(N)[C@@](C)(C#CN)[C@H](N)O → CN(N)C(C)(C#CN)C=O.N (loss of ammonia)

25
reactant, positions in Å
C -0.62 -2.49 -0.29
N -0.88 -1.08 -0.54
N -0.82 -0.93 -1.99
C 0.14 -0.16 0.04
C 1.59 -0.53 -0.31
C -0.15 1.19 -0.49
C -0.38 2.29 -0.92
N -0.68 3.49 -1.48
C -0.08 -0.10 1.58
N 0.66 1.01 2.15
O 0.35 -1.27 2.25
H -0.54 -2.67 0.78
H -1.47 -3.05 -0.67
H 0.29 -2.84 -0.79
H -1.24 -0.03 -2.18
H -1.50 -1.61 -2.33
H 2.27 0.24 0.06
H 1.69 -0.61 -1.38
H 1.85 -1.48 0.15
H -1.16 4.13 -0.86
H 0.11 3.94 -1.93
H -1.16 -0.05 1.73
H 0.35 1.17 3.09
H 0.51 1.85 1.61
H 1.29 -1.15 2.40

25
transition state, 159 kJ/mol above the reactant
C -0.62 -2.52 -0.40
N -0.91 -1.10 -0.60
N -0.90 -0.89 -2.05
C 0.11 -0.21 -0.01
C 1.55 -0.56 -0.41
C -0.20 1.17 -0.43
C -0.45 2.31 -0.74
N -0.78 3.55 -1.18
C -0.08 -0.30 1.53
N 0.77 0.79 2.22
O 0.48 -1.35 2.17
H -0.42 -2.70 0.65
H -1.49 -3.09 -0.70
H 0.24 -2.85 -0.99
H -1.38 -0.00 -2.19
H -1.55 -1.59 -2.41
H 2.25 0.22 -0.11
H 1.61 -0.66 -1.49
H 1.84 -1.49 0.07
H -1.23 4.13 -0.49
H -0.02 4.04 -1.64
H -1.14 -0.10 1.74
H 0.24 1.37 2.87
H 1.32 1.37 1.60
H 1.18 -0.24 2.64

25
product, 13 kJ/mol relative to the reactant
C -0.63 -2.91 -0.89
N -0.88 -1.48 -1.00
N -0.84 -1.16 -2.42
C 0.15 -0.69 -0.31
C 1.60 -1.01 -0.68
C -0.13 0.74 -0.47
C -0.26 1.94 -0.39
N -0.49 3.26 -0.24
C -0.10 -0.89 1.19
N 0.21 2.83 2.69
O 0.76 -0.83 2.03
H -0.56 -3.19 0.16
H -1.47 -3.45 -1.32
H 0.28 -3.23 -1.41
H -0.97 -0.15 -2.46
H -1.71 -1.53 -2.79
H 2.26 -0.35 -0.13
H 1.75 -0.88 -1.75
H 1.85 -2.03 -0.41
H -0.40 3.54 0.73
H 0.03 3.86 -0.87
H -1.17 -1.03 1.43
H 0.79 3.44 3.25
H 0.81 2.05 2.41
H -0.48 2.43 3.31

Bond lengths, start to saddle to product (Å; atoms in order): C9-N10 1.45, 1.54, 4.02; O11-H25 0.96, 1.40, 3.72; N10-H25 2.26, 1.19, 1.01